Easiest reactions found, calculated (electronic energies, gas phase; reactants and products apart; closed-shell steps only; from a machine-learned potential)

{
 "reactant": "C=C(F)C(C)=O.N#C[C@@H]1S[C@H]1O",
 "reactions_kcal_mol": [
  {
   "product": "CC(=O)[C@@](C)(F)N=C=C1S[C@H]1O",
   "barrier": 42.8,
   "reaction_energy": 9.8,
   "error": 0.9,
   "type": "addition"
  },
  {
   "product": "CC(=O)[C@H](F)CN=C=C1S[C@H]1O",
   "barrier": 47.3,
   "reaction_energy": 12.9,
   "error": 0.9,
   "type": "addition"
  },
  {
   "product": "CC(=O)[C@@H](F)CN=C=C1S[C@H]1O",
   "barrier": 49.7,
   "reaction_energy": 16.3,
   "error": 0.8,
   "type": "addition"
  }
 ]
}

* * *

{
 "reactant": "C=CC(Br)/C(NC)=C(/N)N=N",
 "reactions_kcal_mol": [
  {
   "product": "C=CC(Br)/C(NC)=C(/[NH-])N=[NH2+]",
   "barrier": 25.8,
   "reaction_energy": 17.2,
   "error": 2.2,
   "type": "[1,4] hydrogen shift"
  },
  {
   "product": "C=C/C(Br)=C(NC)\\C(N)=N/N",
   "barrier": 41.5,
   "reaction_energy": -11.2,
   "error": 0.8,
   "type": "[1,5] hydrogen shift"
  },
  {
   "product": "CN[C@@]12C(N)=NNC[C@@H]1[C@H]2Br",
   "barrier": 54.5,
   "reaction_energy": -10.8,
   "error": 0.8
  },
  {
   "product": "CN[C@@]1(C(=N)N=N)[C@H](C)[C@H]1Br",
   "barrier": 63.9,
   "reaction_energy": 11.6,
   "error": 0.8
  }
 ]
}

* * *

{
 "reactant": "N=N/C(Cl)=C/N.O=C(Cl)C1CP1",
 "reactions_kcal_mol": [
  {
   "product": "N/N=C(/Cl)[C@@H](N)[C@@]1(C(=O)Cl)CP1",
   "barrier": 27.7,
   "reaction_energy": -17.3,
   "error": 0.8,
   "type": "addition"
  },
  {
   "product": "N[C@@H]1C(Cl)=NNPC[C@@H]1C(=O)Cl",
   "barrier": 38.9,
   "reaction_energy": -36.8,
   "error": 0.9
  },
  {
   "product": "N=C[C@@](Cl)(N=N)[C@](O)(Cl)[C@@H]1CP1",
   "barrier": 44.8,
   "reaction_energy": 8.2,
   "error": 0.9,
   "type": "addition"
  }
 ]
}

* * *

{
 "reactant": "CC1=C(CO)OCC1N",
 "reactions_kcal_mol": [
  {
   "product": "C[C@@H]1[C@H](N)CO[C@]12CO2",
   "barrier": 62.7,
   "reaction_energy": 11.8,
   "error": 0.6
  },
  {
   "product": "C/C(N)=C(/C)C(=O)CO",
   "barrier": 65.5,
   "reaction_energy": -14.3,
   "error": 0.7
  },
  {
   "product": "C=C1OCC(N)C1=C.O",
   "barrier": 76.0,
   "reaction_energy": 12.2,
   "error": 0.7,
   "type": "loss of water"
  },
  {
   "product": "C[C@@]12N[C@@H]1CO[C@H]2CO",
   "barrier": 84.3,
   "reaction_energy": 12.2,
   "error": 0.6
  },
  {
   "product": "CC(=C=CO)C(N)CO",
   "barrier": 89.9,
   "reaction_energy": 24.6,
   "error": 0.6
  },
  {
   "product": "C=O.CC1=COCC1N",
   "barrier": 105.7,
   "reaction_energy": 22.6,
   "error": 0.6,
   "type": "loss of formaldehyde"
  }
 ]
}